Easiest calculated reactions found for N=C=NCc1ccc(Cl)cc1, by partner (electronic energies, gas phase; relative to separate molecules; closed-shell steps only; machine-learned potential, ±1 kcal/mol)

barrier and reaction energy in kcal/mol
ozone → N=C=NC[C@@]12C=CC(Cl)=C[C@@H]1OOO2   11   -26
phosphaethene → N=C=NCC1=C[C@@H]2PC[C@H]1C=C2Cl   18   -10
methyl azide → CN1N=N[C@@]2(Cl)C=CC(CN=C=N)=C[C@@H]12   34   4
1,3-butadiene → C/C=C\CC(N=C=N)c1ccc(Cl)cc1   37   -25
borane → BC1C=C(CN=C=N)CC=C1Cl   37   -3
N,N-dimethylvinylamine → CN(C)CCN=C=NCc1ccc(Cl)cc1   61   -12